Easiest reactions found, calculated (gas phase, electronic energies; reactants and products apart; closed-shell steps only)

CN/C(=C\Br)[C@H]1CC[C@@H]1OC
→ C/N=C(/CBr)[C@H]1CC[C@@H]1OC: reaction energy -2 ± 1 kcal/mol; activation energy 58 ± 1 kcal/mol
→ C=CC(/C=C(\CBr)NC)OC: reaction energy -1 ± 1 kcal/mol; activation energy 61 ± 2 kcal/mol

C=C1CC(=C)C(S)S1
→ C=C(C=S)CC(C)=S: reaction energy +8 ± 1 kcal/mol; activation energy 40 ± 1 kcal/mol
→ C=C(S)CC(=C)C=S: reaction energy +13 ± 1 kcal/mol; activation energy 44 ± 1 kcal/mol
→ S=C1CC/C(=C\S)C1: reaction energy -3 ± 1 kcal/mol; activation energy 52 ± 2 kcal/mol
→ C=C1C[C@]2(C)S[C@@H]2S1: reaction energy -7 ± 1 kcal/mol; activation energy 52 ± 1 kcal/mol
→ S=C1CC/C(=C/S)C1: reaction energy -4 ± 1 kcal/mol; activation energy 54 ± 2 kcal/mol
→ S=C1CC2(C1)CC2S: reaction energy +26 ± 1 kcal/mol; activation energy 88 ± 1 kcal/mol

C[C@]1(F)C[C@@H](O)S1
→ CC(F)(S)CC=O: reaction energy -2 ± 1 kcal/mol; activation energy 44 ± 1 kcal/mol
→ C=CO.CC(F)=S: reaction energy +23 ± 1 kcal/mol; activation energy 52 ± 1 kcal/mol
→ CC1=CC(O)S1.F: reaction energy +18 ± 1 kcal/mol; activation energy 58 ± 1 kcal/mol
→ C=C1CC(O)S1.F: reaction energy +17 ± 1 kcal/mol; activation energy 60 ± 1 kcal/mol
→ C=C(C)F.OC=S: reaction energy +17 ± 1 kcal/mol; activation energy 60 ± 2 kcal/mol
→ C=C(F)CC(O)S: reaction energy +9 ± 1 kcal/mol; activation energy 62 ± 1 kcal/mol

C#CN/C=C\C.CC1OC(=O)S1
→ C#CN(/C=C\C)[C@]1(O)O[C@@H](C)S1: reaction energy +8 ± 1 kcal/mol; activation energy 45 ± 1 kcal/mol
→ C#CN[C@H](C=C)[C@]1(O)O[C@@H](C)S1: reaction energy +8 ± 1 kcal/mol; activation energy 50 ± 1 kcal/mol
→ C#C/N=C/[C@H](C)O[C@H]1O[C@@H](C)S1: reaction energy +14 ± 1 kcal/mol; activation energy 64 ± 1 kcal/mol

CN1C2SCCN21
→ CN1C=NCCS1: reaction energy -22 ± 1 kcal/mol; activation energy 42 ± 2 kcal/mol
→ CNC1N=CCS1: reaction energy -30 ± 1 kcal/mol; activation energy 48 ± 1 kcal/mol
→ C=NC1NCCS1: reaction energy -24 ± 1 kcal/mol; activation energy 59 ± 1 kcal/mol
→ C/N=C/[NH+]=C\C[S-]: reaction energy +17 ± 1 kcal/mol; activation energy 69 ± 1 kcal/mol

C/C(N)=C/O.CNSCOC
→ CNS[C@H](OC)[C@@](C)(N)[CH-][OH2+]: reaction energy +55 ± 1 kcal/mol; activation energy 101 ± 1 kcal/mol